[1,3] hydrogen shift: 6 computed examples (electronic energies, gas phase; closed-shell steps only)

(barrier; kcal/mol)
- O=C1NC[C@@H]2[C@@H](Cl)P1N2O → OC1=NC[C@@H]2[C@@H](Cl)P1N2O: 45.2 ± 0.7
- CC1(C)ONC(=O)C1=S → CC1(C)ON=C(O)C1=S: 49.4 ± 0.6
- CC1=CNN=C(NP(C)N)S1 → CC1=CNN/C(=N/P(C)N)S1: 53.5 ± 0.8
- C/N=N/C(N)C(C)(C)Cl → C=NNC(N)C(C)(C)Cl: 67.2 ± 0.6
- C/C(Cl)=C(\CF)N[SiH3] → CC(Cl)/C(CF)=N/[SiH3]: 69.1 ± 0.6
- CC(C)(O)CCC=O → CC(C)(O)C/C=C/O: 70.4 ± 0.4